Easiest reactions found, calculated (electronic energies, gas phase; reactants and products apart; closed-shell steps only; machine-learned potential, ±3 kJ/mol)

product, barrier, reaction energy (kJ/mol)

COC(O)N=N.O=C=C=C=S
CO/C(O)=N/NC(=C=O)C=S	166	-105
CO/C(O)=N\NC(S)=C=C=O	180	-85
CO/C(O)=N/NC(=C=S)C=O	182	-93
CO/C(O)=N\NC(=O)C=C=S	182	-153
COC(N=N)OC(=S)C=C=O	213	-59

---

C=C(O)CCN(C)N
CN1CCC(C)(O)N1	248	-56
CC(=O)CCN(C)N	264	-36
C=C(O)C/C=N\C.N	346	-19
C=C=O.CCN(C)N	390	84